Lowest calculated barriers found (gas phase, no zero-point energy; reactants and products apart; closed-shell steps only; machine-learned potential)

**C=CONC(=C)C**
  CC(=N)CCC=O   activation energy 84 ± 2 kJ/mol   ΔE -232 ± 2 kJ/mol
  C=CON=C(C)C   activation energy 225 ± 2 kJ/mol   ΔE -61 ± 2 kJ/mol
  C=C1CC(C)ON1   activation energy 226 ± 2 kJ/mol   ΔE -66 ± 2 kJ/mol


**C=C(C)C(=S)COO**
  C=C(C)C1(S)COO1   activation energy 194 ± 2 kJ/mol   ΔE 37 ± 2 kJ/mol
  CC1COOCC1=S   activation energy 236 ± 3 kJ/mol   ΔE -52 ± 2 kJ/mol
  CC(C)=C1COOS1   activation energy 276 ± 2 kJ/mol   ΔE -5 ± 2 kJ/mol


**COC(=O)/C=C/CN.O=CO**
  COC(O)(/C=C/CN)OC=O   activation energy 60 ± 3 kJ/mol   ΔE 32 ± 3 kJ/mol
  COC(=O)CC(CN)OC=O   activation energy 123 ± 3 kJ/mol   ΔE -64 ± 3 kJ/mol
  COC(=O)C(/C=C\N)C(O)O   activation energy 168 ± 3 kJ/mol   ΔE -29 ± 3 kJ/mol


**C/C=N\C(N)CC**
  C=C/N=C/CC.N   activation energy 174 ± 2 kJ/mol   ΔE 58 ± 2 kJ/mol
  C/C=N\C=N.CC   activation energy 427 ± 2 kJ/mol   ΔE 68 ± 2 kJ/mol


**C/C=C1/CBC[C@H](N)[C@@H]1C**
  C/C=C1/CBC=CC1C.N   activation energy 201 ± 3 kJ/mol   ΔE 46 ± 3 kJ/mol
  C/C=C(\CC)CBCC=N   activation energy 219 ± 3 kJ/mol   ΔE 56 ± 3 kJ/mol


**COC(=O)/C=C\Br.c1ccncc1**
  COC(=O)[C@H]1[C@@H]2C=C[C@@H](N=C2)[C@H]1Br   activation energy 129 ± 4 kJ/mol   ΔE -29 ± 4 kJ/mol
  COC(=O)[C@H]1[C@@H](Br)[C@@H]2C=C[C@H]1N=C2   activation energy 129 ± 4 kJ/mol   ΔE -19 ± 4 kJ/mol
  COC1=C[C@H](Br)[C@H]2C=NC=C[C@H]2O1   activation energy 192 ± 4 kJ/mol   ΔE 67 ± 4 kJ/mol
  COC1=C[C@H](Br)[C@@H]2N=CC=C[C@@H]2O1   activation energy 209 ± 4 kJ/mol   ΔE 79 ± 4 kJ/mol
  COC(=O)/C=C(\Br)N1C=CCC=C1   activation energy 322 ± 4 kJ/mol   ΔE 30 ± 4 kJ/mol
  COC(=C=CBr)OC1CC=CC=N1   activation energy 331 ± 4 kJ/mol   ΔE 223 ± 4 kJ/mol
  COC(=C=CBr)OC1C=CC=NC1   activation energy 340 ± 4 kJ/mol   ΔE 240 ± 4 kJ/mol
  COC(=C=CBr)OC1C=NC=CC1   activation energy 340 ± 4 kJ/mol   ΔE 243 ± 4 kJ/mol


**CBC.COC(=O)/C=C/CC#N**
  COC(=O)/C=C/CC#[N+][BH-](C)C   activation energy 2 ± 4 kJ/mol   ΔE -35 ± 4 kJ/mol


**CCP(C)COCN=C=C=S**
  C=NC=C=S.CCP(C)C=O   activation energy 152 ± 9 kJ/mol   ΔE -28 ± 9 kJ/mol
  CCP(C)C1OCN=C1C=S   activation energy 185 ± 9 kJ/mol   ΔE -193 ± 9 kJ/mol
  CCP(C)COC=[N+]=C=C[S-]   activation energy 190 ± 9 kJ/mol   ΔE 4 ± 9 kJ/mol
  CCP(C)CO/C=N/C#CS   activation energy 246 ± 9 kJ/mol   ΔE -57 ± 9 kJ/mol
  CCP(CC)OCN=C=C=S   activation energy 312 ± 9 kJ/mol   ΔE -86 ± 9 kJ/mol